Easiest reactions found, calculated (gas phase, no zero-point energy; products apart, ions in contact; closed-shell steps only; ±3 kJ/mol)

reaction, barrier, reaction energy (kJ/mol)
CSNNC(O)(C=N)/C=C/Cl>>C[S-].N=CC(=O)/C=C/Cl.N=[NH2+],172,+144
CSNNC(O)(C=N)/C=C/Cl>>C#N.CSNN/C(O)=C/CCl,215,+32
CSNNC(O)(C=N)/C=C/Cl>>CSNNC(=O)C(C=N)CCl,323,-105
CCC1(O)CSN1C>>CCC(=O)CSNC,148,-47
CCC1(O)CSN1C>>C/C=C(/O)CSNC,284,-3
CC1=C2CC(=CNP2C)C[SiH2]1>>C/P=C1\C[C@]2(C=N)C[SiH2][C@]12C,192,+118
CC1=C2CC(=CNP2C)C[SiH2]1>>C=C1[SiH2]C[C@]23CNP(C)[C@]12C3,218,-27
CC1=C2CC(=CNP2C)C[SiH2]1>>CC1=C2CC3(C[SiH2]1)CN3P2C,309,+98
CC1=C2CC(=CNP2C)C[SiH2]1>>C[C@H]1[SiH2]C[C@]23C=NP(C)[C@]12C3,316,-44
O=C=C=C(Br)SN1NS1>>N1=NS1.O=C=CC(=S)Br,56,-118
O=C=C=C(Br)SN1NS1>>N=NSC(=C=O)C(=S)Br,72,-210
O=C=C=C(Br)SN1NS1>>O=C=C1SN[N-][S+]=C1Br,97,-112
O=C=C=C(Br)SN1NS1>>O=C=C(NN=S)C(=S)Br,112,-177